Easiest reactions found, calculated (gas phase, no zero-point energy; products apart; closed-shell steps only; machine-learned potential)

From CO/C(C)=N/n1ncc(C)n1
- C=C(/N=N\N=C(\C)C=N)OC: barrier 83.9 ± 0.8 kcal/mol, energy change +43.5 ± 0.8 kcal/mol
- CO/C(C)=N/n1nc(C)[c-][nH+]1: barrier 85.9 ± 0.8 kcal/mol, energy change +48.0 ± 0.8 kcal/mol

* * *

From ClC[SiH2]Cl
- C[SiH](Cl)Cl: barrier 59.5 ± 0.3 kcal/mol, energy change -43.9 ± 0.3 kcal/mol
- C=[SiH]Cl.Cl: barrier 81.6 ± 2.0 kcal/mol, energy change +37.4 ± 0.3 kcal/mol
- Cl/C=[SiH]\Cl.[H][H]: barrier 85.8 ± 0.3 kcal/mol, energy change +61.2 ± 0.3 kcal/mol

* * *

From COC1=NC(C)=C=C1
- C=C1C=CC(OC)=N1: barrier 28.9 ± 2.1 kcal/mol, energy change -68.1 ± 2.1 kcal/mol
- CC#CC1N=C1OC: barrier 37.9 ± 2.1 kcal/mol, energy change -6.3 ± 2.1 kcal/mol
- COC1=C=CC(C)=N1: barrier 64.2 ± 2.1 kcal/mol, energy change +2.2 ± 2.1 kcal/mol
- C=[O+][c-]1ccc(C)n1: barrier 67.2 ± 2.2 kcal/mol, energy change -31.5 ± 2.1 kcal/mol

* * *

From C=CC(N)(C#CCN)/C=C\C
- C=C[C@H]1[C@@H](C)[C@]1(N)C#CCN: barrier 39.6 ± 0.8 kcal/mol, energy change +0.8 ± 0.8 kcal/mol
- C=C[C@]1(N)C(=C=CN)[C@@H]1CC: barrier 53.2 ± 0.8 kcal/mol, energy change +7.8 ± 0.8 kcal/mol
- C#CCN.C=CC(=N)/C=C\C: barrier 73.0 ± 0.8 kcal/mol, energy change +12.3 ± 0.8 kcal/mol